Computed barriers and reaction energies (gas phase, electronic energies; products apart; closed-shell steps only)

CC1=C=[N:1][O:2][C@H:3]2N[C@@H:4]12 → C/C(C#[N:1])=[CH:4]\N[CH:3]=[O:2] (rearrangement): broken N1-O2, C3-C4; activation energy 0.6 ± 0.6 kcal/mol, reaction energy -115.6 ± 0.6 kcal/mol


C=C[C@](C)(N)[C@H:1]([CH3:2])[F:3] → C=CC(C)(N)[CH:1]=[CH2:2].[FH:3] (loss of hydrogen fluoride): broken C1-F3, C2-H4; formed F3-H4; activation energy 61.2 ± 0.6 kcal/mol, reaction energy +17.8 ± 0.6 kcal/mol

C=[CH:1][C@@](C)([C@H](C)F)[NH2:2] → C=[C-:1][C@@](C)([C@H](C)F)[NH3+:2] ([1,3] hydrogen shift): broken C1-H3; formed N2-H3; activation energy 68.2 ± 0.6 kcal/mol, reaction energy +66.7 ± 0.6 kcal/mol

C=C[C@](C)([NH2:1])[C@H:2](C)F → C=CC(C)([NH3+:1])[C-:2](C)F ([1,3] hydrogen shift): broken C2-H3; formed N1-H3; activation energy 73.6 ± 0.6 kcal/mol, reaction energy +70.9 ± 0.6 kcal/mol

C[C@@](N)([C@@H](F)[CH3:3])[CH:2]=[CH2:1] → C[C@@]1(N)[C@@H](F)[CH2:3][C@H:2]1[CH3:1] (rearrangement): broken C3-H4; formed C1-H4, C2-C3; activation energy 98.7 ± 0.6 kcal/mol, reaction energy +1.2 ± 0.6 kcal/mol

C=[CH:1][C@@:2](C)([C@H](C)F)[NH2:3] → C=[CH2:1].CC(F)[C:2](C)=[NH:3] (loss of ethylene): broken C1-C2, N3-H4; formed C1-H4; activation energy 101.9 ± 0.6 kcal/mol, reaction energy +19.5 ± 0.6 kcal/mol


CC[C:3](Br)([N:2](C#N)C#[CH:1])[CH3:4] → CC[C:3](Br)=[CH2:4].N#C[N:2]=C=[CH2:1] (fragmentation): broken N2-C3, C4-H5; formed C1-H5; activation energy 48.4 ± 0.7 kcal/mol, reaction energy +8.8 ± 0.7 kcal/mol

C[C:3](Br)([N:2](C#N)C#[CH:1])[CH2:4]C → C/[C:3](Br)=[CH:4]/C.N#C[N:2]=C=[CH2:1] (fragmentation): broken N2-C3, C4-H5; formed C1-H5; activation energy 48.7 ± 0.7 kcal/mol, reaction energy +6.2 ± 0.7 kcal/mol

C#C[N:1](C#[N:2])[C:3](C)(Br)[CH2:4]C → C#C[N:1]=C=[NH:2].C/[C:3](Br)=[CH:4]/C (fragmentation): broken N1-C3, C4-H5; formed N2-H5; activation energy 52.4 ± 0.7 kcal/mol, reaction energy +20.7 ± 0.7 kcal/mol

C#C[N:1](C#[N:2])[C:3](Br)(CC)[CH3:4] → C#C[N:1]=C=[NH:2].CC[C:3](Br)=[CH2:4] (fragmentation): broken N1-C3, C4-H5; formed N2-H5; activation energy 52.6 ± 0.7 kcal/mol, reaction energy +23.3 ± 0.7 kcal/mol

CC(Br)(N(C#N)C#[CH:1])[CH2:2]C → C[C@@]1(Br)N(C#N)[C][CH2:1][C@@H:2]1C (rearrangement): broken C2-H3; formed C1-C2, C1-H3; activation energy 57.5 ± 0.7 kcal/mol, reaction energy -3.5 ± 0.7 kcal/mol

CC(Br)(C[CH3:3])N(C#N)[C:2]#[CH:1] → CC1(Br)C[CH2:3][C:2](=[CH2:1])N1C#N (rearrangement): broken C3-H4; formed C1-H4, C2-C3; activation energy 71.3 ± 2.1 kcal/mol, reaction energy -46.3 ± 0.7 kcal/mol